Computed reactant, transition state and product (electronic energies, gas phase; ±0.5 kcal/mol)

C=C(CO)C[SiH2]C → C=C1CO[SiH](C)C1.[H][H] (loss of hydrogen)

Start (Å)
C -1.3 1.0 -1.7
C -0.2 0.5 -1.3
C 1.1 1.0 -1.7
O 2.0 1.2 -0.6
C -0.1 -0.7 -0.3
Si -0.4 -0.2 1.5
C -0.3 -1.7 2.6
H -2.3 0.6 -1.4
H -1.3 1.9 -2.3
H 1.0 1.9 -2.3
H 1.6 0.3 -2.4
H 2.9 1.4 -0.9
H -0.9 -1.4 -0.6
H 0.8 -1.2 -0.4
H 0.5 0.8 1.9
H -1.8 0.4 1.5
H -0.5 -1.4 3.6
H -1.0 -2.5 2.3
H 0.7 -2.1 2.5

Saddle point (Å), 39.5 kcal/mol above the start
C -1.4 0.5 -2.4
C -0.5 0.1 -1.5
C 0.9 0.8 -1.4
O 1.3 0.7 -0.0
C -0.6 -0.9 -0.4
Si 0.0 0.1 1.2
C 0.4 -1.2 2.4
H -2.3 -0.0 -2.5
H -1.2 1.3 -3.1
H 0.8 1.9 -1.6
H 1.6 0.4 -2.0
H 1.4 1.4 0.8
H -1.6 -1.2 -0.3
H 0.0 -1.7 -0.6
H 1.0 1.3 1.9
H -1.2 0.9 1.5
H 0.5 -0.8 3.4
H -0.3 -2.0 2.4
H 1.4 -1.7 2.1

Product (Å), -13.8 kcal/mol from the start
C -1.4 0.4 -2.7
C -0.6 -0.0 -1.6
C 0.7 0.7 -1.3
O 0.9 0.8 0.1
C -0.9 -1.0 -0.6
Si -0.2 -0.2 0.9
C 0.7 -1.2 2.1
H -2.3 -0.1 -2.8
H -1.1 1.2 -3.3
H 0.8 1.7 -1.8
H 1.6 0.1 -1.7
H 1.6 2.2 2.3
H -2.0 -1.3 -0.6
H -0.3 -2.0 -0.8
H 1.5 2.3 3.0
H -1.2 0.7 1.6
H 1.2 -0.6 2.9
H -0.0 -1.9 2.7
H 1.4 -1.9 1.7

Bond lengths, start to saddle to product (Å; atoms in order): O4–H12 0.96, 1.11, 2.69; Si6–H15 1.47, 1.76, 3.67; O4–Si6 3.49, 1.84, 1.66; H12–H15 3.71, 1.17, 0.74


C/N=C(/Cl)CF → C=NC(=C)Cl.F (loss of hydrogen fluoride)

Start (Å)
C 0.4 -0.7 -1.0
C 1.0 -0.1 0.2
N 0.4 0.6 1.1
C -1.1 0.8 0.9
F -0.0 0.3 -1.9
Cl 2.7 -0.4 0.4
H -0.5 -1.3 -0.8
H 1.1 -1.3 -1.6
H -1.3 1.3 -0.0
H -1.6 -0.2 0.9
H -1.4 1.4 1.7

Saddle point (Å), 73.9 kcal/mol above the start
C 0.4 -0.9 -0.8
C 1.0 -0.3 0.3
N 0.4 0.5 1.1
C -1.0 0.7 0.9
F -0.5 0.7 -1.6
Cl 2.8 -0.3 0.4
H -0.6 -1.3 -0.7
H 1.0 -1.2 -1.6
H -0.8 1.0 -0.4
H -1.6 -0.1 0.7
H -1.4 1.5 1.6

Product (Å), +0.7 kcal/mol from the start
C 0.3 -1.6 -0.9
C 0.7 -0.5 -0.2
N -0.1 0.6 0.2
C -1.0 0.3 1.0
F 0.1 3.2 -0.2
Cl 2.4 -0.2 0.0
H -0.8 -1.6 -1.1
H 1.0 -2.3 -1.3
H 0.1 2.3 -0.1
H -1.2 -0.8 1.3
H -1.7 1.1 1.3

Changing bonds at start, saddle and product (Å; atoms numbered as listed): C1–F5 1.38, 2.01, 4.80; C4–H9 1.09, 1.32, 2.56; F5–H9 2.46, 1.26, 0.94


C=C(N)CCON[SiH3] → C=C(N)CCO[SiH2]N

Start (Å)
C 2.1 -1.6 -1.1
C 1.0 -1.0 -1.5
N -0.0 -1.6 -2.3
C 0.8 0.5 -1.3
C -0.5 0.8 -0.5
O -0.4 0.2 0.8
N -1.5 0.6 1.5
Si -0.9 1.3 3.0
H 2.9 -1.1 -0.6
H 2.2 -2.7 -1.3
H -0.9 -1.3 -2.1
H 0.0 -2.6 -2.3
H 1.7 0.9 -0.7
H 0.8 1.0 -2.2
H -1.4 0.5 -1.0
H -0.5 1.9 -0.4
H -2.1 -0.2 1.6
H 0.0 0.4 3.7
H -0.2 2.5 2.7
H -2.1 1.5 3.9

Saddle point (Å), 44.2 kcal/mol above the start
C 2.3 -1.4 -0.7
C 1.2 -0.9 -1.3
N 0.4 -1.5 -2.2
C 0.9 0.6 -1.0
C -0.5 0.8 -0.5
O -0.7 0.1 0.7
N -2.5 0.6 1.6
Si -1.0 1.0 2.3
H 3.0 -0.9 -0.1
H 2.5 -2.5 -0.9
H -0.6 -1.3 -2.0
H 0.5 -2.5 -2.2
H 1.6 1.0 -0.3
H 1.0 1.1 -2.0
H -1.2 0.5 -1.3
H -0.7 1.9 -0.4
H -2.8 -0.3 1.8
H -0.2 0.0 3.1
H -0.4 2.3 2.0
H -2.1 1.4 3.4

Product (Å), -82.4 kcal/mol from the start
C 2.6 -1.3 -1.2
C 1.4 -0.8 -1.3
N 0.3 -1.6 -1.7
C 1.1 0.6 -1.0
C -0.2 0.9 -0.3
O -0.2 0.2 0.9
N -2.8 0.6 1.9
Si -1.1 0.7 2.2
H 3.5 -0.7 -1.0
H 2.8 -2.4 -1.4
H -0.5 -1.4 -1.1
H 0.5 -2.5 -1.8
H 2.0 1.1 -0.5
H 1.1 1.2 -2.0
H -1.0 0.7 -0.9
H -0.2 2.0 -0.1
H -3.3 -0.3 1.9
H -0.8 -0.3 3.2
H -0.8 2.1 2.5
H -3.3 1.4 1.6

Bond lengths, start to saddle to product (Å; atoms in order): O6–N7 1.44, 2.03, 2.84; Si8–H20 1.47, 1.62, 2.40; O6–Si8 2.56, 1.81, 1.64; N7–H20 2.57, 2.03, 1.00